Easiest reactions found, calculated (electronic energies, gas phase; relative to the pair in contact; products in contact; machine-learned potential, ±2 kJ/mol)

reaction, reaction energy, barrier (kJ/mol)
C=[N+]([O-])[O-].OCCl >> C=O.C=[N+]([O-])O.[Cl-]  +16  19
C=[N+]([O-])[O-].CC#CC(C)=N >> CC([NH-])=C=C(C)C[N+](=O)[O-]  -34  49
C=[N+]([O-])[O-].CC#CC(C)=N >> C=[N+]([O-])OC(C)=C=C(C)[NH-]  +65  80
C=[N+]([O-])[O-].CC#CC(C)=N >> C=C=C=C(C)[NH-].C[N+](=O)[O-]  +32  86
C=[N+]([O-])[O-].CC#CC(C)=N >> CC[N+](=O)[O-].[C-]#CC(C)=N  +33  371
N.[N-]=C=NCCCl >> N#CNCCN.[Cl-]  -104  129
N.[N-]=C=NCCCl >> [Cl-].[N-]=C=NCC[NH3+]  -67  129
N.[N-]=C=NCCCl >> N.N#CNC[CH-]Cl  +148  168
N.[N-]=C=NCCCl >> [NH-]/C(N)=N/CCCl  +26  201